Calculated reaction path (electronic energies, gas phase; ±1.2 kcal/mol)

O[C@@H]1C[C@H]1S → OCCC=S

Reactant (Å):
C 0.42 -0.79 -0.15
C -0.25 0.07 0.87
C -0.07 0.58 -0.52
O 0.52 0.71 1.84
S -1.54 0.78 -1.51
H 1.49 -0.90 -0.06
H -0.12 -1.64 -0.53
H -1.26 -0.19 1.17
H 0.68 1.35 -0.63
H 0.81 0.05 2.47
H -1.03 0.28 -2.65

Transition state (Å), 53.4 kcal/mol above it:
C 0.67 -0.08 -0.30
C -0.42 -0.28 0.79
C 0.14 1.09 -1.02
O -0.08 -1.00 1.90
S -1.38 0.73 -1.68
H 1.62 0.11 0.20
H 0.76 -0.97 -0.93
H -0.93 0.63 1.09
H 0.41 2.10 -0.75
H 0.42 -1.77 1.62
H -1.54 -0.26 -0.63

Product (Å), at -7.4 kcal/mol:
C 0.44 0.05 -0.39
C -0.30 -0.27 0.91
C -0.26 1.14 -1.12
O 0.41 -1.19 1.72
S -1.13 0.96 -2.47
H 1.45 0.36 -0.12
H 0.50 -0.84 -1.01
H -0.41 0.63 1.52
H -0.19 2.13 -0.66
H 0.43 -2.04 1.26
H -1.30 -0.65 0.68

Bond lengths, start to saddle to product (Å; atoms in order): C2–C3 1.49, 2.34, 2.48; S5–H11 1.34, 1.45, 3.54; C2–H11 3.61, 1.81, 1.09